Computed reactions, easiest found (gas phase, no zero-point energy; products apart; machine-learned potential)

**CC(N)(CS)ONS**

| product | reaction energy (kcal/mol) | barrier (kcal/mol) | kind |
|---|---|---|---|
| CC(N)(O)CS.N=S | -1.6 ± 2.1 | 36.3 ± 0.6 |  |
| CC(=N)CS.ONS | +18.1 ± 0.6 | 48.9 ± 0.6 |  |
| C/C(N)=C/S.ONS | +17.4 ± 0.6 | 50.8 ± 0.6 |  |